Computed reactions, easiest found (electronic energies, gas phase; reactants and products apart; ±0.6 kcal/mol)

# CS.O=C=NCc1ccc(C(F)(F)F)cc1

| product | reaction energy (kcal/mol) | barrier (kcal/mol) |
|---|---|---|
| CSC(=O)NCc1ccc(C(F)(F)F)cc1 | -22.9 | 30.4 |

---

# CS.O=C=NCC1CC1

| product | reaction energy (kcal/mol) | barrier (kcal/mol) |
|---|---|---|
| CSC(=O)NCC1CC1 | -21.2 | 31.9 |
| O/C(CS)=N/CC1CC1 | -3.0 | 79.3 |

---

# CS.CS(=O)CN=C=O

| product | reaction energy (kcal/mol) | barrier (kcal/mol) |
|---|---|---|
| C=NC(=O)SC.CSO | 5.1 | 31.5 |
| CSC(=O)NCS(C)=O | -21.9 | 49.1 |